Calculated start, saddle point and product (electronic energies, gas phase; machine-learned potential, ±2 kJ/mol)

COC(O)(S)CCl → CO.OC(=S)CCl (loss of methanol)

Reactant (Å):
C -0.106 -0.362 0.275
O 0.196 0.026 1.574
O -0.232 0.708 -0.611
C 0.821 1.661 -0.577
C -1.496 -0.979 0.280
S 1.202 -1.543 -0.282
Cl -1.599 -2.429 1.288
H 1.150 0.094 1.668
H 0.591 2.383 -1.353
H 0.856 2.165 0.388
H 1.783 1.193 -0.787
H -1.773 -1.245 -0.733
H -2.187 -0.243 0.680
H 1.083 -1.223 -1.575

Transition state (Å), 140 kJ/mol above it:
C 0.064 -0.658 0.279
O 0.510 -0.074 1.421
O 0.054 0.421 -0.917
C 0.655 1.687 -0.612
C -1.407 -0.981 0.394
S 1.165 -1.793 -0.536
Cl -1.652 -2.320 1.525
H 1.448 -0.284 1.489
H 0.553 2.297 -1.503
H 0.126 2.136 0.221
H 1.707 1.557 -0.361
H -1.792 -1.277 -0.574
H -1.944 -0.116 0.777
H 0.803 -0.385 -1.370

Product (Å), at 11 kJ/mol:
C 0.330 -1.274 0.633
O 0.678 -0.626 1.740
O -0.438 1.080 -1.252
C 0.486 2.071 -0.827
C -1.159 -1.400 0.508
S 1.396 -1.834 -0.462
Cl -1.825 -2.319 1.880
H 1.645 -0.593 1.761
H 0.914 2.614 -1.670
H -0.064 2.769 -0.204
H 1.296 1.636 -0.236
H -1.409 -1.927 -0.402
H -1.605 -0.410 0.513
H 0.047 0.420 -1.751

Bond lengths, start to saddle to product (Å; atoms in order): C1–O3 1.39, 1.61, 3.11; S6–H14 1.34, 1.68, 2.93; O3–H14 2.53, 1.19, 0.96